Easiest reactions found, calculated (gas phase, no zero-point energy; reactants and products apart; ±0.6 kcal/mol)

Start: Br.O=C(Cl)CB(O)O
1. Cl.O=C(Br)CB(O)O; barrier 23.1 kcal/mol, energy change 3.2 kcal/mol

* * *

Start: F.O=C(Cl)CC(F)F
1. Cl.O=C(F)CC(F)F; barrier 29.0 kcal/mol, energy change -3.4 kcal/mol